Retro-[2+2] cycloaddition: 10 computed examples (gas phase, electronic energies; products apart; closed-shell steps only)

barrier, reaction energy in kcal/mol
CCOC1(O)OC(=O)N1C | CCOC(=O)O.CN=C=O | 33.8 ± 0.7 | -6.8 ± 0.7
CC[C@@H]1OC(=O)[C@@H]1C | C/C=C\CC.O=C=O | 39.2 ± 0.3 | -9.1 ± 0.3
CC1(Br)OCO1 | C=O.CC(=O)Br | 39.6 ± 0.5 | -5.9 ± 0.4
CC(C)=NP1CCC1=O | C=C.CC(C)=NP=C=O | 43.6 ± 0.6 | 29.8 ± 0.6
S=C1CCP1 | C=C.P=C=S | 48.5 ± 0.4 | 24.3 ± 0.4
OC[C@@]1(O[C@@H](F)[SiH3])CCO1 | C=C.O=C(CO)OC(F)[SiH3] | 56.7 ± 0.7 | -1.2 ± 0.7
CC[C@@H]1OC(=O)[C@@H]1C | CC=C=O.CCC=O | 57.0 ± 0.3 | 32.9 ± 0.3
N=C1C[C@@H](C(=O)Cl)[C@@H]1CO | C=CC(=O)Cl.N=C=CCO | 59.2 ± 0.7 | 33.6 ± 0.7
CC(C)C1(SS)CCO1 | C=C.CC(C)C(=O)SS | 62.8 ± 0.7 | 1.1 ± 0.6
N[C@@H]1SC[C@H]1F | C=CF.NC=S | 64.2 ± 0.5 | 15.4 ± 0.4